Easiest reactions found, calculated (electronic energies, gas phase; reactants and products apart; closed-shell steps only)

Reactant: Cc1n[nH]c(Br)c1C
Product: Cc1[nH]nc(Br)c1C
Reaction energy: -3 ± 2 kJ/mol
Barrier: 201 ± 2 kJ/mol

Reactant: Cc1n[nH]c(Br)c1C
Product: CC1=C(C)C(Br)N=N1
Reaction energy: 101 ± 2 kJ/mol
Barrier: 230 ± 2 kJ/mol

Reactant: Cc1n[nH]c(Br)c1C
Product: C=C1NNC(Br)=C1C
Reaction energy: 128 ± 2 kJ/mol
Barrier: 348 ± 2 kJ/mol

Reactant: Cc1n[nH]c(Br)c1C
Product: C=C=NN/C(Br)=C/C
Reaction energy: 255 ± 2 kJ/mol
Barrier: 551 ± 2 kJ/mol

---

Reactant: NOC(Br)(C=O)C(=O)F
Product: N=O.O=C(F)/C(Br)=C/O
Reaction energy: 90 ± 3 kJ/mol
Barrier: 169 ± 3 kJ/mol

Reactant: NOC(Br)(C=O)C(=O)F
Product: O=C(F)[C@@]1(Br)ON[C@H]1O
Reaction energy: 31 ± 3 kJ/mol
Barrier: 204 ± 3 kJ/mol

Reactant: NOC(Br)(C=O)C(=O)F
Product: O=C[C@@]1(Br)ON[C@]1(O)F
Reaction energy: 59 ± 3 kJ/mol
Barrier: 229 ± 3 kJ/mol

---

Reactant: COC(N)ON
Product: COC=N.NO
Reaction energy: 46 ± 2 kJ/mol
Barrier: 204 ± 2 kJ/mol

Reactant: COC(N)ON
Product: CO.N=CON
Reaction energy: 56 ± 2 kJ/mol
Barrier: 230 ± 2 kJ/mol

Reactant: COC(N)ON
Product: COC(=N)ON.[H][H]
Reaction energy: 83 ± 2 kJ/mol
Barrier: 394 ± 2 kJ/mol

---

Reactant: FC#CC1NS1.FC1=NC(F)C1
Product: FC1=C[C@@H](F)N1/C(F)=C/[C@H]1NS1
Reaction energy: -176 ± 4 kJ/mol
Barrier: 151 ± 4 kJ/mol

---

Reactant: CC#CC#N.O=C1SC1(O)Cl
Product: CC1=C(C#N)C(O)(Cl)C(=S)O1
Reaction energy: -236 ± 3 kJ/mol
Barrier: 100 ± 3 kJ/mol

Reactant: CC#CC#N.O=C1SC1(O)Cl
Product: C=C=C(C#N)[C@@]1(O)S[C@]1(O)Cl
Reaction energy: -55 ± 3 kJ/mol
Barrier: 152 ± 3 kJ/mol

Reactant: CC#CC#N.O=C1SC1(O)Cl
Product: CC1=C=C=N[C@@]2(O1)S[C@]2(O)Cl
Reaction energy: 163 ± 3 kJ/mol
Barrier: 220 ± 3 kJ/mol

---

Reactant: OC1CCN=C1CCl
Product: ClCC1=CCC=N1.O
Reaction energy: 42 ± 2 kJ/mol
Barrier: 281 ± 2 kJ/mol

Reactant: OC1CCN=C1CCl
Product: C=C1N=CCC1O.Cl
Reaction energy: 69 ± 2 kJ/mol
Barrier: 287 ± 2 kJ/mol

Reactant: OC1CCN=C1CCl
Product: OC1CCN/C1=C/Cl
Reaction energy: 24 ± 2 kJ/mol
Barrier: 288 ± 2 kJ/mol

Reactant: OC1CCN=C1CCl
Product: ClCC1=NCC=C1.O
Reaction energy: 33 ± 2 kJ/mol
Barrier: 290 ± 2 kJ/mol

Reactant: OC1CCN=C1CCl
Product: ClC[C@@]12NCC[C@@H]1O2
Reaction energy: 62 ± 2 kJ/mol
Barrier: 300 ± 2 kJ/mol

Reactant: OC1CCN=C1CCl
Product: CC/N=C(\C=O)CCl
Reaction energy: 65 ± 2 kJ/mol
Barrier: 371 ± 2 kJ/mol

Reactant: OC1CCN=C1CCl
Product: O=CCC/N=C/CCl
Reaction energy: 50 ± 2 kJ/mol
Barrier: 387 ± 2 kJ/mol

---

Reactant: CCC(=O)O/C(CC)=C(/C)Br
Product: CC=C=O.CCC(=O)C(C)Br
Reaction energy: 104 ± 3 kJ/mol
Barrier: 260 ± 3 kJ/mol

Reactant: CCC(=O)O/C(CC)=C(/C)Br
Product: CC/C(O)=C(\C)Br.CC=C=O
Reaction energy: 140 ± 3 kJ/mol
Barrier: 278 ± 3 kJ/mol

Reactant: CCC(=O)O/C(CC)=C(/C)Br
Product: Br.C=C=C(CC)OC(=O)CC
Reaction energy: 147 ± 3 kJ/mol
Barrier: 299 ± 3 kJ/mol

Reactant: CCC(=O)O/C(CC)=C(/C)Br
Product: CC=C=C(C)Br.CCC(=O)O
Reaction energy: 106 ± 3 kJ/mol
Barrier: 357 ± 3 kJ/mol

---

Reactant: CC1=CP1CO.ClCC1C=N1
Product: CC1=P2(CO)C1C1C(CCl)N12
Reaction energy: 27 ± 3 kJ/mol
Barrier: 99 ± 3 kJ/mol

Reactant: CC1=CP1CO.ClCC1C=N1
Product: CC1=CP1CO[C@@H]1N[C@H]1CCl
Reaction energy: -108 ± 3 kJ/mol
Barrier: 151 ± 3 kJ/mol

Reactant: CC1=CP1CO.ClCC1C=N1
Product: C[C@@H]1[C@@H](N2C=C2CCl)P1CO
Reaction energy: 6 ± 3 kJ/mol
Barrier: 154 ± 3 kJ/mol

---

Reactant: COC1=C=CC(S)CC1
Product: CC1=CC(S)CCC1=O
Reaction energy: -265 ± 3 kJ/mol
Barrier: 184 ± 3 kJ/mol

Reactant: COC1=C=CC(S)CC1
Product: COC1=C[C@@H]2S[C@@H]2CC1
Reaction energy: -178 ± 3 kJ/mol
Barrier: 201 ± 3 kJ/mol

Reactant: COC1=C=CC(S)CC1
Product: CCC(=C=CC=S)OC
Reaction energy: -39 ± 3 kJ/mol
Barrier: 388 ± 3 kJ/mol

---

Reactant: BrC1=C[C@@H]2C[C@H]12.CC(F)=S
Product: C=C(F)S[C@]1(Br)C[C@@H]2C[C@@H]21
Reaction energy: -103 ± 3 kJ/mol
Barrier: 143 ± 3 kJ/mol

Reactant: BrC1=C[C@@H]2C[C@H]12.CC(F)=S
Product: C/C(F)=[S+]/[C-]1CCC=C1Br
Reaction energy: -93 ± 9 kJ/mol
Barrier: 219 ± 3 kJ/mol

---

Reactant: C=C(S)/C(Cl)=C(N)\C=N\C
Product: CN1C=C(N)C(Cl)=C(S)C1
Reaction energy: -21 ± 3 kJ/mol
Barrier: 106 ± 3 kJ/mol

Reactant: C=C(S)/C(Cl)=C(N)\C=N\C
Product: CN=C=C(N)/C(Cl)=C(\C)S
Reaction energy: 74 ± 3 kJ/mol
Barrier: 169 ± 3 kJ/mol

Reactant: C=C(S)/C(Cl)=C(N)\C=N\C
Product: C/N=C1\CC(S)=C(Cl)C1N
Reaction energy: -41 ± 3 kJ/mol
Barrier: 192 ± 3 kJ/mol

---

Reactant: CC1=C(CON)NC1S
Product: C/C(=C\S)C(=N)CON
Reaction energy: -77 ± 3 kJ/mol
Barrier: 105 ± 3 kJ/mol

Reactant: CC1=C(CON)NC1S
Product: C/C(C=S)=C(/N)CON
Reaction energy: -113 ± 3 kJ/mol
Barrier: 112 ± 3 kJ/mol

Reactant: CC1=C(CON)NC1S
Product: C[C@@H]1C(CON)=[NH+][C@H]1[S-]
Reaction energy: 61 ± 3 kJ/mol
Barrier: 154 ± 3 kJ/mol